C=CN(C)C with 9 partners: lowest calculated barriers found (electronic energies, gas phase; relative to the pair in contact; products in contact; closed-shell steps only)

- ammonium → CC=[N+](C)C.N (barrier 0.2 ± 0.4 kcal/mol, reaction energy -15.0 ± 0.4 kcal/mol)
- hydroperoxide ion → [CH2-]C(OO)N(C)C (barrier 8.9 ± 0.5 kcal/mol, reaction energy +5.9 ± 0.5 kcal/mol)
- hydroxide → O.[CH-]=CN(C)C (barrier 14.3 ± 0.4 kcal/mol, reaction energy +13.2 ± 0.4 kcal/mol)
- azide ion → CN(C)C1CN=N[N-]1 (barrier 35.6 ± 0.6 kcal/mol, reaction energy +4.0 ± 0.6 kcal/mol)
- nitronium → C=C[N+](=C)C.O=NO (barrier 38.0 ± 2.1 kcal/mol, reaction energy -30.6 ± 2.1 kcal/mol)
- bromide → C=C[N-]C.CBr (barrier 50.7 ± 0.5 kcal/mol, reaction energy +47.6 ± 0.4 kcal/mol)
- chloride → C=C[N-]C.CCl (barrier 50.8 ± 0.4 kcal/mol, reaction energy +45.4 ± 0.4 kcal/mol)
- nitrite → C=C[N-]C.CON=O (barrier 51.2 ± 0.6 kcal/mol, reaction energy +39.0 ± 0.6 kcal/mol)
- dihydrogen phosphate → C=C[N-]C.COP(=O)(O)O (barrier 57.4 ± 0.7 kcal/mol, reaction energy +49.8 ± 0.7 kcal/mol)